Calculated relative energies of isomers, kcal/mol (gas phase, no zero-point energy; best shapes found; machine-learned potential)

isomer,energy
CC(N)(N)C1CCC=CN1,0.0
C#CCCC(N)C(C)(N)N,32.4 ± 0.7
C#CCC[C-](N)C(C)(N)[NH3+],96.8 ± 0.7

isomer,energy
O=C1C2=C1SC(=S)CN2,0.0
OC1=C2SC(=S)CN=C12,21.6 ± 0.6
O=C1C2=NCC([S-])[S+]=C12,54.9 ± 2.1

isomer,energy
O=C1C[SiH2]PC1,0.0
O=CC1CP[SiH2]1,19.2 ± 0.4
OC1C=CP[SiH2]1,21.7 ± 0.4
C1P[SiH2][C@H]2O[C@@H]12,28.3 ± 0.4
O[C@@H]1[SiH2]P2C[C@@H]12,30.8 ± 0.4
OC1C=[SiH]PC1,35.4 ± 0.4

isomer,energy
C[C@]1(N)[C@@H](N)NO[C@@H]1Cl,0.0
CC(=N)C(N)NOCCl,11.6 ± 0.7
C[C@](N)(C=N)[C@@H](Cl)ON,12.0 ± 0.7
CC(=N)C(Cl)ONCN,14.0 ± 0.6